Loss of hydrogen sulfide, calculated barrier and reaction energy (electronic energies, gas phase; products apart; closed-shell steps only)

barrier, reaction energy in kcal/mol
C[C@@H]([SiH3])CC(C)(C)[C@@H](C)S>>C=CC(C)(C)CC(C)[SiH3].S  67.6 ± 0.7  +21.3 ± 0.7
CC1=CC(S)(Br)/C1=N\O>>CC1=CC(Br)=C1N=O.S  72.3 ± 2.1  +64.3 ± 2.1
O=C=C1C[C@@H](S)[C@H]1F>>O=C=C1C=CC1F.S  81.8 ± 0.6  +26.9 ± 0.6
C[C@@H](O)[C@@](N)(F)S>>CC(O)C(=N)F.S  49.3 ± 0.5  +14.0 ± 0.5
BO[C@@H](N)[C@H](C)S>>BO/C(N)=C/C.S  77.3 ± 2.1  +20.6 ± 0.5
N#CCC(O)(S)C=O>>N#CCC(=O)C=O.S  49.9 ± 0.6  +16.0 ± 0.6
N[C@@H]1CCN[C@@H]1S>>NC1C=NCC1.S  37.1 ± 0.5  +13.7 ± 0.5
C/C(CN)=N\[SiH](C)S>>C=[SiH]/N=C(\C)CN.S  81.4 ± 0.6  +70.8 ± 0.6
COC1(S)CN1>>COC1=NC1.S  53.1 ± 0.5  +22.2 ± 0.4
CC(=O)NCC(S)CO>>CC(=O)NC/C=C/O.S  78.1 ± 0.7  +19.5 ± 0.6
CC(=O)CC1(S)CCNOC1>>CC(=O)/C=C1\CCNOC1.S  66.5 ± 0.8  +18.7 ± 0.8
CCC1=C(S)OCC1S>>CCC1=CCOC1=S.S  50.3 ± 0.6  +1.6 ± 0.6